Computed reactions and barriers (gas phase, electronic energies; reactants and products apart; closed-shell steps only; ±3 kJ/mol)

C[C@@H]1C[O:1][C@@:2]1(C#CBr)[OH:3] → CC(C[OH:1])[C:2](C#CBr)=[O:3] (rearrangement): broken O1–C2, O3–H4; formed O1–H4; reaction energy -64 kJ/mol, Ea = 167 kJ/mol

O[C@:3]1(C#[C:4]Br)OC[C@H:2]1[CH3:1] → O[C:3](=C=[CH:4]Br)OC[CH:2]=[CH2:1] (rearrangement): broken C1–H5, C2–C3; formed C4–H5; reaction energy -13 kJ/mol, Ea = 185 kJ/mol

C[C@@H]1CO[C@:1]1([OH:2])[C:3]#CBr → BrC#[CH:3].CC1CO[C:1]1=[O:2] (fragmentation): broken C1–C3, O2–H4; formed C3–H4; reaction energy -8 kJ/mol, Ea = 249 kJ/mol

C[C@@H:1]1[CH2:2][O:3][C@:4]1(O)C#CBr → C[CH:1]=[CH2:2].O[C:4](C#CBr)=[O:3] (retro-[2+2] cycloaddition): broken C1–C4, C2–O3; reaction energy -26 kJ/mol, Ea = 250 kJ/mol

CC[CH:3]1NC1=[O:4].O=NCO[C:2]#[CH:1] → CC[C:3]1=C([O:4][C:2](OCN=O)=[CH2:1])N1 (addition): broken C3–H5; formed C1–H5, C2–O4; reaction energy +20 kJ/mol, Ea = 230 kJ/mol